Calculated reaction energies (gas phase, electronic energies; reactants and products apart; closed-shell steps only; ±0.8 kcal/mol)

Reactant: CC1=NCC=N1.O=COC1CC1
Product: CC1=N[C@@H]([C@H]2C[C@H]2OC=O)CN1
Reaction energy: -18.7 kcal/mol

Reactant: CC1=NCC=N1.O=COC1CC1
Product: CC1=NC(C(=O)OC2CC2)CN1
Reaction energy: -21.8 kcal/mol

Reactant: CC1=NCC=N1.O=COC1CC1
Product: CC1=N[C@@H]2C[C@H](OC=O)CN1C2
Reaction energy: -28.4 kcal/mol

Reactant: CC1=NCC=N1.O=COC1CC1
Product: CC1=N[C@@H]([C@@H]2C[C@H]2OC=O)CN1
Reaction energy: -20.6 kcal/mol

Reactant: C=C(C(F)Cl)N(O)C#CC
Product: C#CC(F)Cl.CC=C=NO
Reaction energy: 25.2 kcal/mol